Calculated reactions, lowest barriers found (gas phase, electronic energies; relative to the pair in contact; products in contact)

{"reactant": "CC(=O)/C=C/NC(C)=O.C[S-]", "reactions_kcal_mol": [{"product": "CC(=O)/C=C/N=C(/C)[O-].CS", "barrier": 5.7, "reaction_energy": 4.8, "error": 0.8, "type": "hydrogen transfer between molecules"}, {"product": "CSC(/C=C(\\C)[O-])NC(C)=O", "barrier": 18.1, "reaction_energy": 15.2, "error": 0.8, "type": "addition"}]}


{"reactant": "C=C[O-].CC#C/C=C/C(C)=O", "reactions_kcal_mol": [{"product": "C=C([O-])/C=C/C#CC.C=CO", "barrier": 12.6, "reaction_energy": 7.1, "error": 0.5, "type": "hydrogen transfer between molecules"}, {"product": "C=COC(=[C-]\\C)/C=C/C(C)=O", "barrier": 21.0, "reaction_energy": 16.2, "error": 0.4, "type": "addition"}]}


{"reactant": "C=CC(=O)COC(C)=O.[OH-]", "reactions_kcal_mol": [{"product": "C=C/C([O-])=C/OC(C)=O.O", "barrier": 4.4, "reaction_energy": -11.1, "error": 0.4, "type": "hydrogen transfer between molecules"}]}


{"reactant": "C=CC(=O)COC.[Br-]", "reactions_kcal_mol": [{"product": "C=CC(=O)C[O-].CBr", "barrier": 47.1, "reaction_energy": 43.1, "error": 0.7, "type": "substitution at carbon"}, {"product": "C=CC(C)=O.C=O.[Br-]", "barrier": 78.7, "reaction_energy": 4.5, "error": 2.1, "type": "loss of formaldehyde"}]}